Easiest reactions found, calculated (gas phase, no zero-point energy; products apart; machine-learned potential, ±3 kJ/mol)

C/N=C1\C(=O)C[Si@@H](Cl)C[C@@H]1Br
→ C=NC1=C(O)C[Si@@H](Cl)C[C@@H]1Br: reaction energy 4 kJ/mol; activation energy 151 kJ/mol  ([1,5] hydrogen shift)
→ Br.C=NC1=CC[SiH](Cl)CC1=O: reaction energy 72 kJ/mol; activation energy 233 kJ/mol  (loss of hydrogen bromide)
→ C=[NH+]C1=C([O-])C[Si@@H](Cl)C[C@@H]1Br: reaction energy 29 kJ/mol; activation energy 251 kJ/mol  ([1,2] hydrogen shift)
→ C=[Si](Cl)CC(Br)/C(C=O)=N/C: reaction energy 204 kJ/mol; activation energy 299 kJ/mol
→ CN=C=C(O)C[SiH](Cl)/C=C\Br: reaction energy 190 kJ/mol; activation energy 324 kJ/mol
→ C=NC(=C=O)[C@@H](Br)C[Si@@H](C)Cl: reaction energy 96 kJ/mol; activation energy 349 kJ/mol